Calculated reactions (electronic energies, gas phase; relative to separate molecules; closed-shell steps only; machine-learned potential)

reaction, barrier (kJ/mol)
CN1CC(N)=C1F>>C=C(N)/C(F)=N/C  116 ± 2
CC1=C(C)N(S)N1C.CC1=C[SiH2]1>>CC1=C(C)N(SC2(C)C[SiH2]2)N1C  183 ± 4
COC/C(F)=N/CN>>COC=C=NCN.F  228 ± 2
COC/C(F)=N/CN>>C=N.COCC(=N)F  287 ± 2
COC/C(F)=N/CN>>CO/C=C(\F)NCN  294 ± 2
C/C(NN)=C(/O)O/C=C/N>>CC(=N)C(=O)O/C=C/N.N  71 ± 3
C/C(NN)=C(/O)O/C=C/N>>C/C(NN)=C(/[O-])OCC=[NH2+]  182 ± 9
C/C(NN)=C(/O)O/C=C/N>>C=C(NN)[C@@]1(O)O[C@H]1CN  213 ± 3
C/C(NN)=C(/O)O/C=C/N>>C=C(NN)[C@@]1(O)OC[C@H]1N  232 ± 3
CCN1[C@@H](C)C[C@@]1(C)CBr>>C/C=N\CC.C=C(C)CBr  261 ± 9
CCN1[C@@H](C)C[C@@]1(C)CBr>>C=CC.CC/N=C(\C)CBr  286 ± 9
C[C@@]12CCO[C@@H]1OCO2>>C=O.C[C@@]12CCO[C@@H]1O2  275 ± 2
C[C@@]12CCO[C@@H]1OCO2>>C=C1CCOC1OCO  277 ± 2
C[C@@]12CCO[C@@H]1OCO2>>CC1=CCOC1OCO  290 ± 2
C[C@@]12CCO[C@@H]1OCO2>>CC1(C=O)CCOCO1  315 ± 2
C[C@@]12CCO[C@@H]1OCO2>>C=C[C@@]1(C)OCO[C@H]1O  366 ± 2
C[C@@]12CCO[C@@H]1OCO2>>C[C@H]1CCO[C@@H]1OC=O  366 ± 8
CCC(C)OC(=N)CCO>>C=C(N)OC(C)CC.C=O  192 ± 3
CCC(C)OC(=N)CCO>>C=CCC.NC(=O)CCO  216 ± 3
CCC(C)OC(=N)CCO>>C/C=C/C.N=C(O)CCO  289 ± 3
CCC(C)OC(=N)CCO>>CCC(C)O/C(N)=C/CO  305 ± 3
CCC(C)OC(=N)CCO>>C=O.CCC(C)OC(C)=N  397 ± 3
CCC(C)OC(=N)CCO>>CCC(C)OC#N.CCO  451 ± 3
CC1NCN(N)C1=O>>CC(C=O)N/C=N/N  325 ± 2
CC1NCN(N)C1=O>>CC1N[CH-]N([NH3+])C1=O  327 ± 2
CC1NCN(N)C1=O>>C[C@@H]1N2CN(N)[C@]12O  424 ± 2